Easiest reactions found, calculated (electronic energies, gas phase; closed-shell steps only)

reaction, barrier, reaction energy (kcal/mol)
O=CC[C@@H]1O[C@H]1O -> O=CCC(O)C=O | 38.3 ± 0.3 | -18.3 ± 0.3
O=CC[C@@H]1O[C@H]1O -> C=COC(O)C=O | 41.6 ± 0.3 | -3.0 ± 0.3
O=CC[C@@H]1O[C@H]1O -> O=C/C=C/C(O)O | 54.9 ± 0.3 | -15.6 ± 0.3
O=CC[C@@H]1O[C@H]1O -> O=CCCC(=O)O | 63.5 ± 2.0 | -43.6 ± 0.3
CC=C=CCC1(C)CC1 -> C[C@@H]1[C@@H]2C[C@]3(C)C[C@@H]3[C@H]12 | 83.9 ± 0.4 | -12.1 ± 0.4